[1,5] hydrogen shift, calculated (gas phase, electronic energies; closed-shell steps only; machine-learned potential, ±0.6 kcal/mol)

barrier, reaction energy in kcal/mol
C=CCCC([O-])(CC(C)=O)OC → C=CCCC(O)(CC(=C)[O-])OC: 12.6, -3.0
CC1=CC(C=S)C=C1 → CC1=CCC(C=S)=C1: 24.8, -9.1
CC(C)=NC#CC(C)C → C=C(C)N=C=CC(C)C: 49.9, -4.2
C=C1C=CCN=C=C1Cl → CC1=CC=CN=C=C1Cl: 55.2, -8.2
C#CC1=NC(C)CC1 → C=C=C1CCC(C)=N1: 83.7, -4.3
CC(N=O)C1=CCCC1=N → CC(N=O)C1=C(N)CC=C1: 90.0, 2.0